Easiest reactions found, calculated (gas phase, electronic energies; products apart; closed-shell steps only)

reactant: C=NC1=CC(N)(O)N1
product: C=NC(=N)/C=C(\N)O
barrier: 0.69 ± 0.02 eV
reaction energy: -1.25 ± 0.02 eV

reactant: C=NC1=CC(N)(O)N1
product: C=NC(=N)/C=C(/N)O
barrier: 0.95 ± 0.02 eV
reaction energy: -1.48 ± 0.02 eV

reactant: C=NC1=CC(N)(O)N1
product: C=NC(=N)CC(=N)O
barrier: 2.70 ± 0.02 eV
reaction energy: -1.22 ± 0.02 eV

reactant: CC1OC(=S)CS1
product: C=CSCC(O)=S
barrier: 2.12 ± 0.02 eV
reaction energy: 0.46 ± 0.02 eV

reactant: CC1OC(=S)CS1
product: CC1OC(S)=CS1
barrier: 2.62 ± 0.02 eV
reaction energy: 0.57 ± 0.02 eV

reactant: CC1OC(=S)CS1
product: C=C1OC(C)SS1
barrier: 2.74 ± 0.09 eV
reaction energy: 0.37 ± 0.02 eV

reactant: CC1OC(=S)CS1
product: CC(=O)SCC=S
barrier: 3.03 ± 0.02 eV
reaction energy: 0.12 ± 0.02 eV

reactant: C=CCC1(C=O)CCC1
product: C=CC.O=CC1=CCC1
barrier: 2.44 ± 0.02 eV
reaction energy: 1.09 ± 0.02 eV

reactant: C=CCC1(C=O)CCC1
product: C=CCC(=C=O)CCC
barrier: 2.47 ± 0.09 eV
reaction energy: -0.11 ± 0.02 eV

reactant: C=CCC1(C=O)CCC1
product: OC1CC=CC12CCC2
barrier: 2.73 ± 0.02 eV
reaction energy: -0.35 ± 0.02 eV

reactant: C=CCC1(C=O)CCC1
product: C=CC=C1CCC1.C=O
barrier: 3.44 ± 0.02 eV
reaction energy: 1.23 ± 0.02 eV

reactant: C=CCC1(C=O)CCC1
product: O=C[C@]12CCC[C@H]1CC2
barrier: 4.33 ± 0.02 eV
reaction energy: -0.87 ± 0.02 eV

reactant: C=CCC1(C=O)CCC1
product: O=C[C@@]12CCC[C@@H](C1)C2
barrier: 4.50 ± 0.02 eV
reaction energy: -0.75 ± 0.02 eV

reactant: C=C1CNCC(F)C1=C
product: FC1CNCC2=C1CC2
barrier: 1.93 ± 0.03 eV
reaction energy: 0.44 ± 0.03 eV

reactant: C=C1CNCC(F)C1=C
product: C=C(C)C(=C)C(F)C=N
barrier: 2.71 ± 0.03 eV
reaction energy: 0.40 ± 0.03 eV

reactant: C=C1CNCC(F)C1=C
product: C=CC(=C)C(F)CN=C
barrier: 3.47 ± 0.09 eV
reaction energy: 0.70 ± 0.03 eV

reactant: C=C1CNCC(F)C1=C
product: C=C1CN[C@H]2[C@@H](F)[C@@]12C
barrier: 3.55 ± 0.09 eV
reaction energy: 0.59 ± 0.03 eV

reactant: C=C1CNCC(F)C1=C
product: C=C1[C@H](F)CN2C[C@@]12C
barrier: 3.66 ± 0.03 eV
reaction energy: 0.50 ± 0.03 eV

reactant: COC1(O)CCN=C(Br)O1
product: COC(=O)CCNC(=O)Br
barrier: 0.85 ± 0.03 eV
reaction energy: -1.31 ± 0.03 eV

reactant: COC1(O)CCN=C(Br)O1
product: COC(=O)CC/N=C(\O)Br
barrier: 1.07 ± 0.03 eV
reaction energy: -0.44 ± 0.03 eV

reactant: COC1(O)CCN=C(Br)O1
product: C=C(O)OC.C=NC(=O)Br
barrier: 1.68 ± 0.03 eV
reaction energy: 1.41 ± 0.03 eV

reactant: COC1(O)CCN=C(Br)O1
product: CO.O=C1CCN=C(Br)O1
barrier: 1.94 ± 0.03 eV
reaction energy: 0.42 ± 0.03 eV

reactant: N=C(F)NC1CNC1
product: F.N=C=NC1CNC1
barrier: 2.07 ± 0.02 eV
reaction energy: 0.83 ± 0.02 eV

reactant: N=C(F)NC1CNC1
product: N=C(F)N[C-]1C[NH2+]C1
barrier: 3.24 ± 0.02 eV
reaction energy: 2.28 ± 0.02 eV